Lowest calculated barriers found (electronic energies, gas phase; products apart; machine-learned potential)

**S=C(Cl)C1CCC=NO1**

| product | barrier (kcal/mol) | reaction energy (kcal/mol) |
|---|---|---|
| O=NC1CCC=C(Cl)S1 | 32 ± 1 | 9 ± 1 |
| Cl.S=C=C1CCC=NO1 | 50 ± 1 | 28 ± 1 |
| S[C@@]1(Cl)[C@H]2CC=CN1O2 | 56 ± 1 | 25 ± 1 |
| C=CC(=S)Cl.C=CN=O | 56 ± 1 | 43 ± 2 |
| S/C(Cl)=C1\CCC=NO1 | 59 ± 1 | 3 ± 1 |
| S=C(Cl)C1CC[C]NO1 | 75 ± 1 | 34 ± 1 |
| N=C1CCC(C(=S)Cl)O1 | 84 ± 1 | -41 ± 1 |